Isomers by computed energy, kcal/mol (gas phase, no zero-point energy; best shapes found; ±0.8 kcal/mol)

C[C@H]1C=NO[C@H]1C(C)(C)C=O  0
CC(/C=N/O)=C\C(C)(C)C=O  8
CC(/C=[NH+]\[O-])=C\C(C)(C)C=O  17
C/C(=C\C(C)(C)C=O)CN=O  26